Isomers, calculated energies in kcal/mol (gas phase, no zero-point energy; best shapes found)

FC1=CC(=S)CC1 < FC1=CCC(S)=C1 < FC1=CC(S)=CC1 < C/C=C(/F)C=C=S < F[C@@H]1[C@@H]2CC(=S)[C@H]12 < FC1=C=C(S)CC1 < FC12C=C(CC1)S2
0.0, 8.4 ± 0.5, 9.6 ± 0.5, 25.8 ± 0.5, 37.3 ± 0.5, 56.7 ± 0.5, 97.0 ± 2.1

CC1NN(C)C(=O)C(=O)S1 < CC(=O)NN(C)C(=O)C=S < C/N=C(\O)C(=S)OC(C)=N < CC1NN(C)C(=O)C(=S)O1 < C=NC(=O)C(=S)OC(C)N < C/C=[NH+]/N(C)C(=O)C([O-])=S < C[C@@H]1O[C@@]2(S)C(=O)N(C)N12
0.0, 4.4 ± 0.7, 7.5 ± 0.7, 7.6 ± 0.7, 8.4 ± 0.7, 31.2 ± 0.7, 38.3 ± 0.7

O=C1CN=CCN1 < OC1=NCC=NC1 < C/N=C\CN=C=O < OC12CN1CC=N2 < O[C@@H]1C=N[C@@H]2CN12
0.0, 7.9 ± 0.5, 16.9 ± 0.5, 35.0 ± 0.5, 38.5 ± 0.5

C/C=C1/COC(C)O1 < C/C=C1\COC(C)O1 < CCC1=COC(C)O1 < C=COCC(=O)CC < CC1OCC2(CC2)O1 < C=COCC1(O)CC1 < C=COC1(CO)CC1 < CC(O)OCC1=CC1
0.0, 0.8 ± 0.3, 1.8 ± 0.3, 7.7 ± 0.3, 13.2 ± 0.3, 25.3 ± 0.3, 28.0 ± 0.3, 46.3 ± 0.3